Calculated relative energies of isomers, eV (gas phase, no zero-point energy; best shapes found; ±0.03 eV)

O=C(O)Cc1ccc[nH]1 < O=C(O)CC1=NCC=C1 < O=C(O)CC1=CCC=N1 < O=C(O)CC1C=CC=N1 < N=CC=C=CCC(=O)O < O[C@@H]1CC2=NC=C[C@H]2O1
0.00, 0.60, 0.66, 0.72, 1.99, 2.03

Cc1ccc(-c2ccc(O)[nH]2)cc1 < Cc1ccc(C2=CC=C([O-])[NH2+]2)cc1 < Cc1ccc(-c2ccc([OH2+])[n-]2)cc1
0.00, 1.14, 2.73